[R]CN=C with hydroxide (hydrogen transfer between molecules): computed barriers for 10 substituents R (gas phase, no zero-point energy; relative to the pair in contact; products in contact; lowest routes found)

R = oxiranyl: C=NCC1CO1.[OH-] → O.[CH-]=NCC1CO1

barrier, reaction energy (kcal/mol)
- methylsulfinyl  15.1 ± 0.5  12.2 ± 0.5
- H  6.2 ± 0.3  5.0 ± 0.3
- fluoro  7.4 ± 0.4  5.1 ± 0.3
- difluoromethyl  11.9 ± 0.5  9.8 ± 0.5
- oxiranyl  6.3 ± 0.5  4.4 ± 0.5
- methyl  8.7 ± 0.4  6.9 ± 0.3
- 4-cyanophenyl  10.9 ± 0.8  10.3 ± 0.8
- formyl  4.3 ± 0.4  2.1 ± 0.4
- dimethylamino  8.8 ± 0.5  6.9 ± 0.5
- methoxymethyl  5.3 ± 0.5  3.7 ± 0.5